Calculated reaction path (gas phase, electronic energies; from a machine-learned potential, ±3 kJ/mol)

NC([SiH3])C(=O)NC[N+](=O)[O-] → C=NC(=O)C(N)[SiH3].O=NO

19
reactant, positions in Å
N 2.130 1.529 -0.106
C 1.113 0.707 0.537
C 0.168 0.038 -0.437
O 0.350 0.031 -1.635
N -0.907 -0.619 0.134
C -1.964 -1.038 -0.694
Si 2.032 -0.515 1.658
N -2.913 0.105 -1.055
O -3.794 -0.180 -1.845
O -2.742 1.188 -0.524
H 2.582 0.983 -0.829
H 1.693 2.304 -0.590
H 0.517 1.340 1.203
H -1.121 -0.406 1.092
H -1.592 -1.399 -1.647
H -2.597 -1.778 -0.215
H 2.801 0.250 2.651
H 2.928 -1.332 0.819
H 1.065 -1.394 2.347

19
transition state, 172 kJ/mol above the reactant
N 2.156 1.402 -0.209
C 1.131 0.599 0.448
C 0.249 -0.189 -0.478
O 0.559 -0.447 -1.621
N -0.937 -0.658 0.145
C -1.798 -1.236 -0.684
Si 2.060 -0.543 1.652
N -3.014 0.323 -0.836
O -3.977 0.620 -1.467
O -2.623 1.068 0.149
H 2.637 0.824 -0.889
H 1.729 2.152 -0.737
H 0.503 1.239 1.072
H -1.743 0.391 0.477
H -1.526 -1.418 -1.720
H -2.593 -1.835 -0.260
H 2.674 0.294 2.694
H 3.102 -1.233 0.868
H 1.157 -1.536 2.261

19
product, 79 kJ/mol relative to the reactant
N 2.195 1.394 -0.638
C 1.023 0.687 -0.148
C 0.470 -0.357 -1.067
O 1.023 -0.765 -2.056
N -0.831 -0.839 -0.643
C -1.161 -1.982 -1.094
Si 1.492 -0.020 1.558
N -3.551 0.819 0.746
O -4.204 1.510 1.441
O -2.239 0.724 1.206
H 2.904 0.728 -0.917
H 1.965 1.923 -1.470
H 0.219 1.397 0.064
H -1.813 0.135 0.539
H -0.497 -2.552 -1.741
H -2.128 -2.389 -0.828
H 1.685 1.106 2.481
H 2.751 -0.769 1.375
H 0.445 -0.930 2.055

Bond lengths, start to saddle to product (Å; atoms in order): N5-H14 1.01, 1.36, 1.82; C6-N8 1.53, 1.98, 4.12; O10-H14 2.79, 1.16, 0.99